Calculated reaction energies (gas phase, electronic energies; products apart; from a machine-learned potential, ±0.6 kcal/mol)

CS(=O)(=O)/[CH:1]=[NH+]/[BH2-:2]C>>CS(=O)(=O)[CH2:1]N[BH:2]C
broken B2-H3; formed C1-H3
ΔE -44 kcal/mol

CS(=O)(=O)/C=[NH+:1]/[BH2-:2]C>>CS(=O)(=O)/C=[N:1]\[BH:2]C.[H:3][H:4]
broken N1-H3, B2-H4; formed H3-H4
ΔE +3 kcal/mol

CS(=O)(=O)/C=[NH+:1]/[BH2-:3][CH3:2]>>CS(=O)(=O)/C=[N:1]\[BH2:3].[CH4:2]
broken N1-H4, C2-B3; formed H4-C2
ΔE -1 kcal/mol

C[BH2-]/[NH+]=C/S(=O)([CH3:1])=[O:2]>>C[BH2-]/[NH+]=C/S(=O)(=[CH2:1])[OH:2]
broken C1-H3; formed O2-H3
ΔE +46 kcal/mol

C[BH2-]/[NH+]=[CH:1]/S(C)(=O)=[O:2]>>C[BH2-][NH+]=[C:1]=S(C)(=O)[OH:2]
broken C1-H3; formed O2-H3
ΔE +46 kcal/mol